Loss of hydrogen sulfide, calculated (electronic energies, gas phase; reactants and products apart; closed-shell steps only; from a machine-learned potential, ±2 kJ/mol)

(reaction energy; kJ/mol)
COCCNC(=N)S | COCCN=C=N.S | +92
C/C(S)=C(/C)Cl | C=C=C(C)Cl.S | +154
CC/C(=C\CS)CF | C=C/C(=C/C)CF.S | +77
C/C(SS)=C(/CF)CS | C=C(CF)C(=C)SS.S | +88
C/C=C(/OC)C(C)(C)S | C=C(C)/C(=C\C)OC.S | +68
CC(S)C(N)N.CCSNC | CC=S=NC.CCC(N)N.S | +180